Lowest calculated barriers found (gas phase, electronic energies; relative to separate molecules; products apart, ions in contact; closed-shell steps only)

Reactions of C#CC(=O)C=O.O=C(Br)CNO
* O=CC1=C=COC(Br)(CNO)O1, barrier 39.4 ± 0.8 kcal/mol   ΔE = 16.9 ± 0.8 kcal/mol
* C=C(O/C(Br)=C/NO)C(=O)C=O, barrier 42.5 ± 0.8 kcal/mol   ΔE = -11.9 ± 0.8 kcal/mol
* C=C(ONCC(=O)Br)C(=O)C=O, barrier 46.7 ± 0.9 kcal/mol   ΔE = -33.2 ± 0.8 kcal/mol

* * *

Reactions of C[N+](C)=C[C@H]([C@H]1CO1)[N+](=O)[O-]
* C[N+](C)=C[C@@H]1[C@@H]2O[C@@H]2ON1O, barrier 66.2 ± 2.2 kcal/mol   ΔE = -3.3 ± 0.8 kcal/mol
* C.C/N=C/C(C1=[O+]C1)[N+](=O)[O-], barrier 87.2 ± 0.8 kcal/mol   ΔE = 55.0 ± 0.8 kcal/mol

* * *

Reactions of CNC(NS)C(C)(C)C
* CC(C)(C)/C=N/S.CN, barrier 45.4 ± 0.6 kcal/mol   ΔE = 11.8 ± 0.6 kcal/mol
* C/N=C\C(C)(C)C.NS, barrier 58.8 ± 0.7 kcal/mol   ΔE = 19.6 ± 0.6 kcal/mol